Computed barriers for different R in [R]CC(=O)OC(C)=O with hydrogen fluoride (addition) (gas phase, electronic energies; relative to separate molecules; lowest routes found; machine-learned potential, ±0.7 kcal/mol)

R = chloro: CC(=O)OC(=O)CCl.F → CC(=O)OC(O)(F)CCl

barrier, kcal/mol
CC(=O)OC(=O)CC1CO1.F → CC(=O)O[C@](O)(F)C[C@H]1CO1: 32
CC(=O)OC(=O)CC=O.F → CC(=O)OC(O)(F)CC=O: 33
CC(=O)OC(=O)COC(F)(F)F.F → CC(=O)OC(O)(F)COC(F)(F)F: 34
CC(=O)OC(=O)CC#N.F → CC(=O)OC(O)(F)CC#N: 35
CC(=O)OC(=O)CO.F → CC(=O)OC(O)(F)CO: 35
CC(=O)OC(=O)CCl.F → CC(=O)OC(O)(F)CCl: 38